Ring closure (ring of 5): 6 computed examples (gas phase, no zero-point energy; closed-shell steps only; from a machine-learned potential)

(barrier, reaction energy; kcal/mol)
C=[O+]Cc1ccc(C(F)(F)F)cc1>>FC(F)(F)C1=CC2COCC2=C[CH+]1  17.3 ± 0.9  7.4 ± 0.9
[N-]=[N+]=Cc1ncccc1O>>OC12C=CC=NC1=CN=N2  45.8 ± 0.7  28.8 ± 0.7
[N-]=[N+]=Cc1ncccc1C=O>>O=CC12C=CC=NC1=CN=N2  42.3 ± 0.8  28.5 ± 0.8
N#Cc1cccnc1C=[N+]=[N-]>>[N-]=NC1[N+]#Cc2cccnc21  61.0 ± 2.2  59.9 ± 2.1
[N-]=[N+]=NC(=O)c1ncccc1O>>Oc1cccnc1-c1nnno1  20.5 ± 0.8  13.5 ± 0.8
[N-]=[N+]=NC(=O)c1ncccc1Br>>Brc1cccnc1-c1nnno1  18.8 ± 0.8  13.4 ± 0.8